Retro-[4+2] cycloaddition, calculated (gas phase, no zero-point energy; products apart; closed-shell steps only)

(barrier, reaction energy; kcal/mol)
C=C(Cl)O[C@@H]1NC[C@@H](Cl)OS1 → C=[NH+]C([S-])OC(=C)Cl.O=CCl: 65.5 ± 2.3, 30.4 ± 0.8
CC1=C2CN[C@@H](C)[C@@H]12 → C=C1C=C1C.CC=N: 45.9 ± 0.6, 16.7 ± 0.6
CC#CC1N=CCCS1 → C=C/N=C/C#CC.C=S: 49.8 ± 0.6, 41.0 ± 0.6
CCC1=CCC(C)=CO1 → C#CCC.C=C(C)C=O: 72.4 ± 0.4, 44.7 ± 0.4
CC12C=C=CCN1OCO2 → C#CC=C.CC1=NOCO1: 35.9 ± 0.7, -4.1 ± 0.7
COC1=C=C(Cl)N=NC1 → C=C(C#CCl)OC.N#N: 7.0 ± 0.6, -50.8 ± 0.7
O=C1C=NCNO1 → C=NC=C=O.N=O: 64.0 ± 0.5, 60.3 ± 0.5
CC1(C)C=NCNC1 → C=N.C=NC=C(C)C: 60.6 ± 0.6, 36.5 ± 0.6
CCC1=CCC(C)=CO1 → C#CC.C=CC(=O)CC: 71.9 ± 0.4, 42.8 ± 0.4